Addition, calculated (electronic energies, gas phase; relative to separate molecules; closed-shell steps only; machine-learned potential)

barrier, reaction energy in kcal/mol
- CS.Cc1ccc(C2CO2)cc1 → C[C@@H]1C=C[C@](CS)([C@H]2CO2)C=C1: 73 ± 1, +13 ± 1
- F.N#CC1CO1 → N=C(F)C1CO1: 48 ± 1, -7 ± 1
- Clc1ccc(C2CO2)cc1.O → O[C@]1([C@@H]2CO2)C=CC(Cl)=CC1: 73 ± 1, +20 ± 1
- Fc1ccc(C2CO2)cc1.N → N[C@H]1C=C([C@@H]2CO2)C=C[C@@H]1F: 76 ± 1, +20 ± 1
- N#CCC1CO1.O=[O+][O-] → N#CCC1(OOO)CO1: 27 ± 2, -49 ± 1
- C=CC(=C)OC.N#CC1CO1 → CO/C(C)=C/C[C@H]1O[C@@H]1C#N: 55 ± 1, -26 ± 1